Isomers by computed energy, kcal/mol (gas phase, electronic energies; best shapes found; ±0.5 kcal/mol)

isomer,energy
C/N=C(\C#N)C=O,0.0
C=N/C(C#N)=C/O,0.5
C=NC(=C=N)C=O,21.0
N=C1CN=C1C=O,22.1
C=NC1=COC1=N,31.5
C=NC1(C=O)C=N1,37.9

isomer,energy
C=C(CN)NC,0.0
C/N=C(/C)CN,1.4
CN/C(C)=C/N,2.2

isomer,energy
C=NC(C)C(F)F,0.0
C=C(NC)C(F)F,1.5
C/N=C(/C)C(F)F,2.6
CN1[C@@H](F)[C@]1(C)F,17.0
C=[NH+][C-](C)C(F)F,26.7

isomer,energy
CN/C(O)=C\C(C)=O,0.0
CN1C(=O)CC1(C)O,1.3
C/N=C(\O)CC(C)=O,2.9
C=C(O)C/C(O)=N/C,14.6

isomer,energy
CCCC1C[SiH2]OC=C1N,0.0
C=C(CCC)/C(N)=C\O[SiH3],27.4
CCC/C(C[SiH3])=C(\N)C=O,31.0
CCCC(=C/[SiH3])/C(N)=C\O,45.2
CCC[C@@]1(C[SiH3])C(=N)[C@H]1O,67.6

isomer,energy
CP1COC(=O)C1,0.0
C=C1OCP(C)O1,15.7
C=PCOC(C)=O,22.6
C=PCOC(=C)O,49.2

isomer,energy
CSN1CCCBC1C,0.0
B[C@@H]1CCN(SC)[C@H]1C,10.9
[BH2-]=C1CC[NH+](SC)C1C,43.1

isomer,energy
CC(=O)CPN,0.0
C/C(CO)=P\N,14.8
C=C(CO)PN,22.0
CC1(PN)CO1,29.0
CC1(C[O-])[NH2+]P1,85.9

isomer,energy
CCC/C=N\C,0.0
CC/C=C/NC,0.1
CCC[C]NC,30.4

isomer,energy
C[C@H]1[C@@H](O)[C@H](C)C(=S)[C@H]1C,0.0
CC[C@H]1OCCC(=S)[C@H]1C,6.2
C=CC(=S)[C@@H](C)[C@H](O)CC,17.2
C/C=C1\SO[C@H](CC)[C@@H]1C,18.1